Calculated reaction energies (gas phase, no zero-point energy; from a machine-learned potential, ±0.6 kcal/mol)

CCC1NC(Cl)=CO1
* CC/C=[NH+]\C(Cl)=C/[O-], energy change 11.8 kcal/mol
* CC/C=[O+]\[CH-]C(=N)Cl, energy change 42.0 kcal/mol